Computed reactions and barriers (gas phase, electronic energies; reactants and products apart; from a machine-learned potential)

NC1=C(/N=C\Cl)CC[NH:1]N1[SH:2]>>NC1=C(/N=C\Cl)CC[NH2+:1]N1[S-:2]
broken S2-H3; formed N1-H3
barrier 120 ± 3 kJ/mol   energy change +64 ± 3 kJ/mol

NC1=[C:1](/N=C\Cl)C[CH2:2][NH:3][N:4]1S>>N/C([CH:1](C[CH:2]=[NH:3])/N=C\Cl)=[N:4]\S
broken C2-H5, N3-N4; formed C1-H5
barrier 226 ± 3 kJ/mol   energy change -65 ± 3 kJ/mol

C=CC(S)[CH:1]=[CH2:2].C=N[CH:3]1C[CH:4]=N1>>C=C[C@H](S)[CH2:1][CH2:2][C@@H:4]1C[C:3](N=C)=N1
broken C3-H5; formed C1-H5, C2-C4
barrier 128 ± 4 kJ/mol   energy change -132 ± 4 kJ/mol

C1=N[CH:4](N=[CH2:3])C1.C=CC(S)[CH:1]=[CH2:2]>>C=C[C@H](S)[C@@H:1]([CH3:2])[CH2:3]/N=[C:4]1/CC=N1
broken C4-H5; formed C1-C3, C2-H5
barrier 131 ± 4 kJ/mol   energy change -133 ± 4 kJ/mol

C1=N[CH:4](N=[CH2:3])C1.C=CC(S)[CH:1]=[CH2:2]>>C=C[C@@H](S)[C@@H:1]([CH3:2])[CH2:3]/N=[C:4]1/CC=N1
broken C4-H5; formed C1-C3, C2-H5
barrier 132 ± 4 kJ/mol   energy change -132 ± 4 kJ/mol

C=C[CH:2](S)C=[CH2:1].C=NC1C[CH:3]=[N:4]1>>C=C/[C:2](S)=C\[CH2:1][C@H:3]1C[C@@H](N=C)[NH:4]1
broken C2-H5; formed C1-C3, H5-N4
barrier 135 ± 4 kJ/mol   energy change -122 ± 4 kJ/mol

C=CC(S)[CH:2]=[CH2:1].C=N[CH:3]1C[CH:4]=N1>>C=C[C@H](S)[C@H:2]([CH3:1])[C@@H:4]1C[C:3](N=C)=N1
broken C3-H5; formed C1-H5, C2-C4
barrier 141 ± 4 kJ/mol   energy change -136 ± 4 kJ/mol

CC1=[C:1](C#N)CC[N:2]1[OH:3]>>CC1=[N:2]CC[C:1]1(C#N)[OH:3]
broken N2-O3; formed C1-O3
barrier 195 ± 9 kJ/mol   energy change -123 ± 3 kJ/mol

CC1=C(C#N)[CH2:1]C[N:2]1[OH:3]>>CC1=[N:2]C[CH:1]=C1C#N.[OH2:3]
broken C1-H4, N2-O3; formed O3-H4
barrier 196 ± 9 kJ/mol   energy change -110 ± 3 kJ/mol

ON1CCC(C#[N:2])=C1[CH3:1]>>ON1CCC(=C=[NH:2])C1=[CH2:1]
broken C1-H3; formed N2-H3
barrier 284 ± 3 kJ/mol   energy change +132 ± 3 kJ/mol

C[C:1]1=[C:2](C#N)CCN1[OH:3]>>C[C@@:1]12N(CC[C@H:2]1C#N)[O:3]2
broken O3-H4; formed C1-O3, C2-H4
barrier 287 ± 3 kJ/mol   energy change +26 ± 3 kJ/mol

C[C:1]1=C(C#[N:2])CCN1[OH:3]>>C[C:1]12C(=C=[NH:2])CCN1[O:3]2
broken O3-H4; formed C1-O3, N2-H4
barrier 376 ± 3 kJ/mol   energy change +132 ± 3 kJ/mol